Computed reactions, easiest found (gas phase, no zero-point energy; reactants and products apart; closed-shell steps only; from a machine-learned potential)

reaction, barrier, reaction energy (kJ/mol)
CC(C)C(=O)C(=O)CO>>CC(C)C1(O)OCC1=O  220 ± 2  57 ± 2
CC(C)C(=O)C(=O)CO>>C=O.CC(C)C(O)=C=O  234 ± 2  191 ± 2
CC(C)C(=O)C(=O)CO>>CC(C)C(=O)/C(O)=C\O  294 ± 2  4 ± 2
CC(C)C(=O)C(=O)CO>>CC(C)=C(O)C(=O)CO  310 ± 2  27 ± 2
C[C@@H](F)[C@H](C)C1(N)CC1>>CCC(=N)[C@@H](C)[C@@H](C)F  260 ± 3  -54 ± 3
C[C@@H](F)[C@H](C)C1(N)CC1>>C=CC(C)C1(N)CC1.F  260 ± 3  76 ± 3
C[C@@H](F)[C@H](C)C1(N)CC1>>C=C[C@H](N)[C@@H](C)[C@@H](C)F  288 ± 9  -12 ± 3
C[C@@H](F)[C@H](C)C1(N)CC1>>CCC(C)F.N=C1CC1  475 ± 3  136 ± 3
CC[C@@H]1CP[Si@H]1NC>>CCCC/P=[SiH]/NC  294 ± 2  54 ± 2
CC[C@@H]1CP[Si@H]1NC>>CCCCP/[SiH]=N/C  325 ± 2  128 ± 2
C[C@@H]1CC(F)=C(CN=O)[C@@H]1O>>C[C@@H]1CC(F)=C(/C=[NH+]\[O-])[C@@H]1O  208 ± 3  -57 ± 3
C[C@@H]1CC(F)=C(CN=O)[C@@H]1O>>CC1C=C(F)C(CN=O)=C1.O  264 ± 3  54 ± 3
C[C@@H]1CC(F)=C(CN=O)[C@@H]1O>>CC(C=O)C/C(F)=C\CN=O  316 ± 9  45 ± 3
C[C@@H]1CC(F)=C(CN=O)[C@@H]1O>>CC(C=O)C/C(F)=C/CN=O  364 ± 3  37 ± 3
C[C@@H]1CC(F)=C(CN=O)[C@@H]1O>>CCC/C(F)=C(\C=O)CN=O  383 ± 3  25 ± 3
C[C@@H]1CC(F)=C(CN=O)[C@@H]1O>>C=CC(O)/C(CN=O)=C(\C)F  452 ± 3  85 ± 3
BCC(C)C(=C)/C=N/S>>C[C@@H]1CBC[C@@H]1/C=N/S  69 ± 3  -92 ± 3
Cl[C@@]12CN[C@@H]1P2.Fc1[nH]c[c-][nH+]1>>Cl.Fc1nc(PC2=CNC2)c[nH]1  94 ± 4  -267 ± 4